Lowest calculated barriers found (gas phase, no zero-point energy; reactants and products apart; closed-shell steps only)

C/C=C(\O)C(=O)C#N

| product | reaction energy (kJ/mol) | barrier (kJ/mol) |
|---|---|---|
| C[C@H]1C(=O)[C@]1(O)C#N | 140 ± 2 | 166 ± 2 |
| CC1O/C1=C(\O)C#N | 151 ± 2 | 251 ± 9 |
| CC1[N+]#CC([O-])=C1O | 266 ± 9 | 282 ± 9 |
| C=C/C(O)=C(/[O-])C#[NH+] | 187 ± 3 | 332 ± 3 |
| CCC(=O)C(=O)C#N | 10 ± 2 | 332 ± 2 |

---

Cl[C@H]1C=CN[C@H]1Br

| product | reaction energy (kJ/mol) | barrier (kJ/mol) |
|---|---|---|
| Br.ClC1C=CN=C1 | 70 ± 2 | 104 ± 2 |
| Cl[C@@H]1C=C[C@H](Br)N1 | -18 ± 2 | 139 ± 2 |
| ClC1CC=[NH+][C-]1Br | 122 ± 2 | 235 ± 3 |

---

B1C2=C1SC2.C=N/C(O)=N\C

| product | reaction energy (kJ/mol) | barrier (kJ/mol) |
|---|---|---|
| C=NC(=O)N(C)C1=[BH-]C=[S+]C1 | -319 ± 3 | 58 ± 3 |
| C=NC(O)(N=C)C1=[S+]CC=[BH-]1 | -193 ± 3 | 153 ± 3 |

---

C=C(C)/C(F)=C(/C)Cl

| product | reaction energy (kJ/mol) | barrier (kJ/mol) |
|---|---|---|
| CC1=C(F)C(C)(Cl)C1 | 8 ± 2 | 191 ± 2 |
| C=C(Cl)C(F)=C(C)C | 1 ± 2 | 291 ± 2 |
| C=C=C(F)C(=C)C.Cl | 129 ± 2 | 333 ± 2 |

---

CCC1=NCNSC1N

| product | reaction energy (kJ/mol) | barrier (kJ/mol) |
|---|---|---|
| CCC1=NC[NH+]([S-])C1N | 34 ± 3 | 227 ± 3 |
| CC/C(C=N)=N/CNS | 81 ± 3 | 232 ± 3 |
| CCC1=CSNC=N1.N | 46 ± 3 | 255 ± 3 |
| CC/C(=N/C=N)C(N)S | -5 ± 3 | 297 ± 9 |

---

CC/C(Br)=C(/N)F

| product | reaction energy (kJ/mol) | barrier (kJ/mol) |
|---|---|---|
| CCC(Br)=C=N.F | 99 ± 2 | 251 ± 2 |
| CCC(Br)C(=N)F | -34 ± 2 | 278 ± 2 |
| Br.CC=C=C(N)F | 155 ± 2 | 294 ± 2 |
| CC/C(F)=C(/N)Br | 18 ± 2 | 321 ± 2 |
| C/C=C(/Br)C(=N)F.[H][H] | 126 ± 2 | 401 ± 2 |